Calculated barriers (gas phase, electronic energies; ±0.8 kcal/mol)

{"reactant": "NCOC(=O)/C=C/OC(F)(F)F", "reactions_kcal_mol": [{"product": "C=N.O=C(O)/C=C/OC(F)(F)F", "barrier": 27}, {"product": "OC1(/C=C/OC(F)(F)F)NCO1", "barrier": 70}]}